Lowest calculated barriers found (gas phase, no zero-point energy; reactants and products apart; machine-learned potential)

**CN/N=C/CC#CBr**

| product | barrier (eV) | reaction energy (eV) | kind |
|---|---|---|---|
| C/N=N/C1C/C1=C\Br | 2.15 ± 0.03 | -0.11 ± 0.02 |  |
| C[NH2+]/N=[C-]/CC#CBr | 2.48 ± 0.03 | 2.15 ± 0.02 | [1,3] hydrogen shift |
| C/N=N\C1C/C1=C\Br | 2.77 ± 0.03 | 0.30 ± 0.02 |  |


**C/C(=C/N)CO.S=C=NCS**

| product | barrier (eV) | reaction energy (eV) | kind |
|---|---|---|---|
| C[C@H](CO)[C@@H](N)C(=S)/N=C\S | 1.43 ± 0.03 | -0.62 ± 0.03 | addition |


**C#CN(O)[C@H]1O[C@@H]1C**

| product | barrier (eV) | reaction energy (eV) | kind |
|---|---|---|---|
| C[C@H]1O[C@@H]1N=C=CO | 2.07 ± 0.09 | -1.83 ± 0.02 | [1,3] shift of a group |
| CC(C=O)C=C=NO | 2.22 ± 0.02 | -1.68 ± 0.02 |  |
| C=C=[N+]([O-])[C@H]1O[C@@H]1C | 2.40 ± 0.03 | 0.15 ± 0.02 | [1,4] hydrogen shift |
| C[C@H]1O[C@@H]1N1C=C1O | 2.46 ± 0.11 | -0.23 ± 0.02 |  |
| C/C=C/OC=C=NO | 2.64 ± 0.02 | -0.75 ± 0.02 |  |
| C#CN(O)C(O)C=C | 2.70 ± 0.03 | -0.38 ± 0.02 |  |


**CCC1(O)OC(=O)S1**

| product | barrier (eV) | reaction energy (eV) | kind |
|---|---|---|---|
| CCC(=O)O.O=C=S | 0.93 ± 0.02 | -0.81 ± 0.02 | retro-[2+2] cycloaddition |
| CCC(O)=S.O=C=O | 0.95 ± 0.02 | -0.62 ± 0.03 | retro-[2+2] cycloaddition |